Computed activation energies (gas phase, no zero-point energy; closed-shell steps only; machine-learned potential)

reactant: CP(C)CCS
product: C=CP(C)C.S
barrier: 71.2 ± 0.5 kcal/mol

reactant: CP(C)CCS
product: C.CP1CCS1
barrier: 78.9 ± 0.5 kcal/mol

reactant: CP(C)CCS
product: CCSP(C)C
barrier: 81.9 ± 0.5 kcal/mol

reactant: CP(C)CCS
product: C=CS.CPC
barrier: 83.7 ± 2.1 kcal/mol